Calculated reactions, lowest barriers found (gas phase, no zero-point energy; reactants and products apart; from a machine-learned potential)

**FC1([SiH3])CC1.F[C@H]1C[C@H]2CN21**

| product | reaction energy (kcal/mol) | barrier (kcal/mol) | kind |
|---|---|---|---|
| FC1CCCN1[SiH2]C1(F)CC1 | -81 ± 1 | 41 ± 1 |  |

---

**CSC1=CCSC(=O)OO1**

| product | reaction energy (kcal/mol) | barrier (kcal/mol) | kind |
|---|---|---|---|
| CSC(=O)C1CS1.O=C=O | -87 ± 1 | 3 ± 1 | loss of carbon dioxide |

---

**CCN(CO)CNC**

| product | reaction energy (kcal/mol) | barrier (kcal/mol) | kind |
|---|---|---|---|
| C=O.CCNCNC | 19 ± 1 | 41 ± 1 | loss of formaldehyde |
| C=C.CNCNCO | 22 ± 1 | 72 ± 1 | loss of ethylene |
| C=N.CCN(C)CO | 18 ± 1 | 78 ± 1 |  |
| C=NCC.CNCO | 16 ± 1 | 89 ± 1 |  |

---

**C=N/C(=C\O)COC(=O)N=S**

| product | reaction energy (kcal/mol) | barrier (kcal/mol) | kind |
|---|---|---|---|
| O=C1OCC2=NCN1SC2O | 1 ± 2 | 19 ± 2 |  |
| C=NC(=C)C(O)OC(=O)N=S | 2 ± 2 | 32 ± 2 | [3,3] sigmatropic shift |
| C=N/C(C=O)=C\O.O=C=NS | -10 ± 2 | 35 ± 2 |  |
| [OH+]=CC1=NCO/C(=N\[S-])OC1 | 21 ± 2 | 42 ± 2 | ring closure (ring of 7) |
| C=N[C@]12COC(=NS1)O[C@@H]2O | 28 ± 2 | 50 ± 2 |  |
| O=C(N=S)OCC1=NCC1O | 10 ± 2 | 55 ± 2 | ring closure (ring of 4) |

---

**CC(=O)C1C=C=NCC1**

| product | reaction energy (kcal/mol) | barrier (kcal/mol) | kind |
|---|---|---|---|
| CC(=O)[C@H]1CC[C@@H]1C#N | -38 ± 1 | 33 ± 2 | [1,3] shift of a group |
| CC(=O)[C@H]1CCC2=N[C@H]21 | 1 ± 1 | 33 ± 2 |  |
| C#CN=C.C=CC(C)=O | 27 ± 1 | 45 ± 1 | retro-[4+2] cycloaddition |
| [C-]#[N+]CCC(=C)C(C)=O | -21 ± 1 | 49 ± 2 |  |
| C=C([O-])C1CC#[N+]CC1 | 28 ± 2 | 56 ± 2 | [1,4] hydrogen shift |
| C/C(O)=C1/C=C=NCC1 | 5 ± 1 | 64 ± 1 | [1,3] hydrogen shift |
| C=C(O)C1C=C=NCC1 | 11 ± 1 | 71 ± 1 | [1,3] hydrogen shift |

---

**CCC/C=N/C.O=C1SC(Br)=C2CN12**

| product | reaction energy (kcal/mol) | barrier (kcal/mol) | kind |
|---|---|---|---|
| C=N[C@H](CCC)[C@]1(Br)SC(=O)N2C[C@H]21 | -48 ± 1 | 21 ± 1 | addition |
| CCC/C(=N/C)[C@]12CN1C(=O)S[C@H]2Br | -52 ± 1 | 70 ± 1 | addition |

---

**C=C=C1CCC1(C)C=C**

| product | reaction energy (kcal/mol) | barrier (kcal/mol) | kind |
|---|---|---|---|
| C/C1=C/CCC#CCC1 | -13 ± 1 | 38 ± 1 | [3,3] sigmatropic shift |
| C=CC(=C)CCC#CC | -9 ± 1 | 46 ± 1 |  |
| C=C=C(C)CCC#CC | 4 ± 1 | 57 ± 1 |  |
| C#C[C@]12CC[C@@]1(C)[C@H]2C | 4 ± 1 | 60 ± 1 |  |
| C=C1CCC2(C)CC=C12 | -17 ± 1 | 69 ± 1 |  |

---

**C[C@]1(S)OC[C@H]1CCl**

| product | reaction energy (kcal/mol) | barrier (kcal/mol) | kind |
|---|---|---|---|
| CC(=S)C(CO)CCl | -9 ± 1 | 33 ± 1 |  |
| C=C1OCC1CCl.S | 21 ± 1 | 55 ± 1 | loss of hydrogen sulfide |
| C/C(S)=C/CCl.C=O | 13 ± 1 | 56 ± 1 | retro-[2+2] cycloaddition |
| C=CCCl.CC(=O)S | -2 ± 1 | 63 ± 1 | retro-[2+2] cycloaddition |
| C[C@]1(S)OCC[C@H]1Cl | -18 ± 1 | 68 ± 1 |  |

---

**BCOC#CS.CC1=CSC1**

| product | reaction energy (kcal/mol) | barrier (kcal/mol) | kind |
|---|---|---|---|
| BCOC(=C=S)[C@H]1SC[C@@H]1C | -44 ± 1 | 15 ± 1 | addition |
| BCOC(=C=S)C1(C)CSC1 | -44 ± 1 | 19 ± 1 | addition |

---

**O=C1N=C(C=C=C=S)CO1**

| product | reaction energy (kcal/mol) | barrier (kcal/mol) | kind |
|---|---|---|---|
| O=C1OCC2=CC#CSN12 | 39 ± 1 | 51 ± 2 | ring closure (ring of 6) |
| O=C=NC(C=O)C=C=C=S | 11 ± 1 | 53 ± 1 |  |

---

**COC[Si]1(C)CCS1**

| product | reaction energy (kcal/mol) | barrier (kcal/mol) | kind |
|---|---|---|---|
| C=C.COC[Si](C)=S | 29 ± 1 | 33 ± 1 | retro-[2+2] cycloaddition |
| CO[Si]1(C)CCSC1 | -33 ± 1 | 46 ± 1 |  |
| C=[Si](CCS)COC | 53 ± 1 | 71 ± 1 |  |
| CO/C=[Si](\C)CCS | 51 ± 1 | 72 ± 1 |  |
| COC[SiH](C)CC=S | 26 ± 1 | 74 ± 1 |  |

---

**C[C@H](Cl)[C@H]1S[C@]1(C)O**

| product | reaction energy (kcal/mol) | barrier (kcal/mol) | kind |
|---|---|---|---|
| CC(=O)[C@H](S)[C@H](C)Cl | -8 ± 1 | 26 ± 1 |  |